Calculated barriers (gas phase, no zero-point energy; relative to separate molecules; machine-learned potential)

CSC1=CCC=C1O
* CSC1=C(O)C=CC1, barrier 1.24 ± 0.02 eV  ([1,5] hydrogen shift)
* CSC1=C(O)CC=C1, barrier 1.39 ± 0.02 eV  ([1,5] hydrogen shift)
* CSC1=CCCC1=O, barrier 2.75 ± 0.02 eV  ([1,3] hydrogen shift)
* CS/C=C/CC=C=O, barrier 3.89 ± 0.02 eV

* * *

N#CC(Cl)=C=O.ON1CNC1
* N#C/C(Cl)=C(/O)ON1CNC1, barrier 1.11 ± 0.03 eV  (addition)
* N=C=C(Cl)C(=O)ON1CNC1, barrier 1.39 ± 0.03 eV  (addition)

* * *

BrC1C=NC1
* C=N/C=C/Br, barrier 1.38 ± 0.02 eV  (ring opening)
* Br[C@H]1[C@@H]2CN12, barrier 2.31 ± 0.02 eV
* BrN1C=CC1, barrier 2.68 ± 0.09 eV  ([1,3] shift of a group)
* [C-]#[N+]CCBr, barrier 3.16 ± 0.02 eV